Computed barriers and reaction energies (gas phase, no zero-point energy; relative to separate molecules; products apart, ions in contact; closed-shell steps only)

C[C@@H:1]1[O:2][C@H:3](CCN)N[S:4]1 → C[CH:1]=[O:2].NCC/[CH:3]=[NH+]\[S-:4] (retro-[3+2] cycloaddition): broken C1-S4, O2-C3; barrier 31 ± 1 kcal/mol, energy change +27 ± 1 kcal/mol

C[C@@H]1O[C@H:1]([CH2:2]CN)[NH:3]S1 → CC(O/[CH:1]=[CH:2]/CN)S[NH2:3] (rearrangement): broken C1-N3, C2-H4; formed N3-H4; barrier 72 ± 1 kcal/mol, energy change +18 ± 1 kcal/mol

C[C@@H]1O[C@H:1](CCN)[NH:2][S:3]1 → CC(O[C:1](CCN)=[NH:2])[SH:3] (rearrangement): broken C1-H4, N2-S3; formed S3-H4; barrier 74 ± 2 kcal/mol, energy change -9 ± 1 kcal/mol

C[C@@H]1O[C@H]([CH2:1][CH2:2][NH2:3])NS1 → C[C@@H]1O[C@H]([CH:1]=[CH2:2])NS1.[NH3:3] (loss of ammonia): broken C1-H4, C2-N3; formed N3-H4; barrier 74 ± 1 kcal/mol, energy change +17 ± 1 kcal/mol

CO[P:1](OC)(OCOC(F)(F)F)=[O:2].N[CH3:3] → CO[P:1](OC)(OCOC(F)(F)F)([OH:2])[CH2:3]N (addition): broken C3-H4; formed P1-C3, O2-H4; barrier 80 ± 1 kcal/mol, energy change +32 ± 1 kcal/mol

COP(=O)(OCOC(F)(F)F)O[CH3:1].[CH3:2][NH2:3] → COP(=O)(OCOC(F)(F)F)O[CH2:1][NH2:3].[CH4:2] (exchange): broken C1-H4, C2-N3; formed C1-N3, H4-C2; barrier 106 ± 2 kcal/mol, energy change -11 ± 1 kcal/mol

CO[P:1](OC)(OCOC(F)(F)F)=[O:2].C[SH:3] → CO[P:1](OC)(OCOC(F)(F)F)([OH:2])[S:3]C (addition): broken S3-H4; formed P1-S3, O2-H4; barrier 34 ± 1 kcal/mol, energy change +14 ± 1 kcal/mol

CO[P:1](OC)(OCOC(F)(F)F)=[O:2].S[CH3:3] → CO[P:1](OC)(OCOC(F)(F)F)([OH:2])[CH2:3]S (addition): broken C3-H4; formed P1-C3, O2-H4; barrier 71 ± 1 kcal/mol, energy change +31 ± 1 kcal/mol

CO[P:1](OC)(OCOC(F)(F)F)=[O:2].[CH3:3][SH:4] → CO[P:1](OC)(OCOC(F)(F)F)([O:2][CH3:3])[SH:4] (two become one): broken C3-S4; formed P1-S4, O2-C3; barrier 86 ± 1 kcal/mol, energy change +34 ± 1 kcal/mol

CO[C@H](C)[C@@H:1]([CH3:2])[O:3]C → COC(C)[CH:1]=[CH2:2].C[OH:3] (loss of methanol): broken C1-O3, C2-H4; formed O3-H4; barrier 68 ± 1 kcal/mol, energy change +18 ± 1 kcal/mol

CO[C@H:1](C)[C@@H:2](C)[O:3]C → CO/[C:1](C)=[CH:2]/C.C[OH:3] (loss of methanol): broken C1-H4, C2-O3; formed O3-H4; barrier 76 ± 1 kcal/mol, energy change +13 ± 1 kcal/mol

CO[C@H:1]([CH3:2])[C@@H:3](C)OC → CO[CH2:3]C.CO[CH:1]=[CH2:2] (fragmentation): broken C1-C3, C2-H4; formed C3-H4; barrier 114 ± 1 kcal/mol, energy change +23 ± 1 kcal/mol

CONC[C:3]#[N:4].OCC(=[CH2:1])[SH:2] → CONC[C:3]([CH2:1]C(CO)=[S:2])=[NH:4] (addition): broken S2-H5; formed C1-C3, H5-N4; barrier 21 ± 1 kcal/mol, energy change -13 ± 1 kcal/mol

COP(=O)(OC)C(C)[CH2:1][CH2:2][Br:3] → COP(=O)(OC)C(C)[CH:1]=[CH2:2].[BrH:3] (loss of hydrogen bromide): broken C1-H4, C2-Br3; formed Br3-H4; barrier 61 ± 1 kcal/mol, energy change +22 ± 1 kcal/mol

COP(OC)(C(C)C[CH2:1][Br:3])=[O:2] → CO[P+]1(OC)C(C)C[CH2:1][O:2]1.[Br-:3] (loss of bromide): broken C1-Br3; formed C1-O2; barrier 62 ± 1 kcal/mol, energy change +25 ± 1 kcal/mol

COP(OC)([CH:1](C)CCBr)=[O:2] → COP(OC)(=[C:1](C)CCBr)[OH:2] ([1,3] hydrogen shift): broken C1-H3; formed O2-H3; barrier 67 ± 1 kcal/mol, energy change +45 ± 1 kcal/mol

COP(OC)([CH:1](C)[CH2:2][CH2:3]Br)=[O:4] → Br[CH:3]=[CH2:2].COP(OC)(=[CH:1]C)[OH:4] (fragmentation): broken C1-C2, C3-H5; formed O4-H5; barrier 83 ± 1 kcal/mol, energy change +72 ± 1 kcal/mol

CO[P:1](=O)(C(C)CCBr)[O:2][CH3:3] → CO[PH:1](=O)C(C)CCBr.[O:2]=[CH2:3] (loss of formaldehyde): broken P1-O2, C3-H4; formed P1-H4; barrier 101 ± 1 kcal/mol, energy change +47 ± 1 kcal/mol

CO[P:1](OC)(OCC[OH:3])=[O:2].C[C:4](O)=[O:5] → CO[P:1]1(OC)([O:2][C:4](C)(O)[OH:5])OCC[O:3]1 (two become one): broken O3-H6; formed P1-O3, O2-C4, H6-O5; barrier 34 ± 1 kcal/mol, energy change +18 ± 1 kcal/mol

COP(=O)(OC)OCC[OH:1].C[C:2](=O)[OH:3] → COP(=O)(OC)OCC[O:1][C:2](C)=O.[OH2:3] (exchange): broken O1-H4, C2-O3; formed O1-C2, H4-O3; barrier 43 ± 1 kcal/mol, energy change -1 ± 1 kcal/mol

CO[P:1](OC)(OCCO)=[O:2].OC([CH3:3])=[O:4] → CO[P:1](OC)(OCCO)([OH:2])[O:4]C(O)=[CH2:3] (addition): broken C3-H5; formed P1-O4, O2-H5; barrier 48 ± 1 kcal/mol, energy change +42 ± 1 kcal/mol

C=[N+:3](C)[O-:4].CO[P:1](=O)(OC)[O:2]C → C=[N:3]C.CO[P:1](=O)(OC)[O:4][O:2]C (exchange): broken P1-O2, N3-O4; formed P1-O4, O2-O4; barrier 65 ± 1 kcal/mol, energy change +32 ± 1 kcal/mol